Calculated reactions, lowest barriers found (gas phase, electronic energies; products apart; closed-shell steps only)

{
 "reactant": "C=C(C#COCOC)C(=O)S",
 "reactions_kj_mol": [
  {
   "product": "C=C(C#COCOC)C(O)=S",
   "barrier": 128,
   "reaction_energy": 11,
   "error": 3,
   "type": "[1,3] hydrogen shift"
  },
  {
   "product": "COCOC#CC1(C)SC1=O",
   "barrier": 185,
   "reaction_energy": 34,
   "error": 3
  },
  {
   "product": "C=CC#COCOC.O=C=S",
   "barrier": 269,
   "reaction_energy": -22,
   "error": 3
  },
  {
   "product": "C=C(C(=O)S)C(C)=C=O.C=O",
   "barrier": 273,
   "reaction_energy": -102,
   "error": 3,
   "type": "loss of formaldehyde"
  }
 ]
}

{
 "reactant": "CC/C=C/C[SiH2]NC(C)C",
 "reactions_kj_mol": [
  {
   "product": "CC(C)=N.CC/C=C/C[SiH3]",
   "barrier": 335,
   "reaction_energy": 146,
   "error": 3
  },
  {
   "product": "C.C/C=N/[SiH2]C/C=C/CC",
   "barrier": 367,
   "reaction_energy": 74,
   "error": 9,
   "type": "loss of methane"
  },
  {
   "product": "C.C=CN[SiH2]C/C=C/CC",
   "barrier": 467,
   "reaction_energy": 73,
   "error": 3,
   "type": "loss of methane"
  }
 ]
}